Easiest reactions found, calculated (gas phase, electronic energies; reactants and products apart; closed-shell steps only; machine-learned potential)

Start: O=C(Br)[C@@]1(F)[C@@H]2C[C@@H]21
1. C=C/C=C(\F)C(=O)Br; activation energy 53.4 ± 2.1 kcal/mol, reaction energy -26.4 ± 0.6 kcal/mol
2. O=C(Br)C1=CCC1F; activation energy 57.1 ± 0.6 kcal/mol, reaction energy -19.1 ± 0.6 kcal/mol
3. O/C(Br)=C(/F)C1=CC1; activation energy 81.5 ± 0.6 kcal/mol, reaction energy 27.1 ± 0.6 kcal/mol
Start: COC1=CCCC(=O)C1
1. COC1=CCC=C(O)C1; activation energy 68.9 ± 0.4 kcal/mol, reaction energy 8.0 ± 0.4 kcal/mol  ([1,3] hydrogen shift)
2. COC1=CCCC(O)=C1; activation energy 69.7 ± 0.4 kcal/mol, reaction energy 8.3 ± 0.4 kcal/mol  ([1,3] hydrogen shift)
3. CO[C@@H]1[C@H]2CCC(=O)[C@H]21; activation energy 75.0 ± 0.4 kcal/mol, reaction energy 14.5 ± 0.4 kcal/mol
4. C=C/C=C(\CC=O)OC; activation energy 78.0 ± 0.4 kcal/mol, reaction energy 23.7 ± 0.4 kcal/mol
5. CO/C(C)=C/CC=C=O; activation energy 90.8 ± 0.4 kcal/mol, reaction energy 25.6 ± 0.4 kcal/mol
6. C=O.O=C1CC=CCC1; activation energy 107.2 ± 0.4 kcal/mol, reaction energy 15.9 ± 0.4 kcal/mol  (loss of formaldehyde)
Start: C/C(O)=C\CP.NC1OC=CO1
1. CC(=O)[C@@H](CP)[C@H]1CO[C@H](N)O1; activation energy 25.7 ± 0.8 kcal/mol, reaction energy -35.9 ± 0.8 kcal/mol  (addition)
Start: CC(S)N(C)P.NOC1C=C1N
1. C[C@@H](S)N(C)P[C@]1(N)C[C@H]1ON; activation energy 33.0 ± 0.9 kcal/mol, reaction energy -41.1 ± 0.8 kcal/mol  (addition)
Start: O=C1OC1(Br)C1CC1
1. O=C(Br)C1CC1.[C-]#[O+]; activation energy 17.4 ± 0.6 kcal/mol, reaction energy -26.0 ± 0.6 kcal/mol  (retro-[2+1] cycloaddition)
2. O=C1OCCC=C1Br; activation energy 39.0 ± 0.6 kcal/mol, reaction energy -39.0 ± 0.6 kcal/mol
3. O=C(O)C(Br)=C1CC1; activation energy 39.5 ± 0.6 kcal/mol, reaction energy -16.5 ± 0.6 kcal/mol
Start: C#CCCC1(O)N=CCCO1
1. C#CCCC(=O)/N=C\CCO; activation energy 42.0 ± 0.8 kcal/mol, reaction energy 1.6 ± 0.8 kcal/mol
2. C#CC/C=C(O)/N=C\CCO; activation energy 72.6 ± 0.8 kcal/mol, reaction energy 20.7 ± 0.8 kcal/mol
3. C#CCC.O=C1N=CCCO1; activation energy 89.5 ± 0.8 kcal/mol, reaction energy 8.0 ± 0.8 kcal/mol